Calculated reactions (electronic energies, gas phase)

reaction, barrier (kJ/mol)
C/C=C(/C)[C@@H](Cl)[C@H](F)C#N>>C=C/C(C)=C/C(F)C#N.Cl,193 ± 3
C/C=C(/C)[C@@H](Cl)[C@H](F)C#N>>C/C(=C\Cl)C(C)N=C=CF,225 ± 3
C/C=C(/C)[C@@H](Cl)[C@H](F)C#N>>C/C=C(C)\C(Cl)=C/C#N.F,278 ± 3
C/C=C(/C)[C@@H](Cl)[C@H](F)C#N>>C=C1[C@@H](C)C(=N)[C@@H](F)[C@@H]1Cl,311 ± 3
C/C=C(/C)[C@@H](Cl)[C@H](F)C#N>>C#N.C/C=C(C)\C(Cl)=C\F,377 ± 9